Calculated relative energies of isomers, kcal/mol (gas phase, electronic energies; best shapes found; machine-learned potential, ±0.6 kcal/mol)

| isomer | energy |
|---|---|
| CO[C@H]1C[C@@H]2C[C@H]1CO2 | 0.0 |
| CO[C@@H]1[C@H]2CC[C@@H]1OC2 | 0.7 |
| CO[C@H]1C=CC[C@H]1CO | 3.4 |

| isomer | energy |
|---|---|
| COC(=N)C(C)=O | 0.0 |
| C=C(O)C(=N)OC | 8.4 |
| COC1=NC1(C)O | 36.1 |
| COC1(O)N=C1C | 36.9 |
| CO[C]/N=C(/C)O | 40.6 |
| CO[C]/N=C(\C)O | 44.1 |

| isomer | energy |
|---|---|
| C=CC1=CNC=CP1 | 0.0 |
| C/C=C\C1N=CC=P1 | 1.4 |
| C/C=C1\CN=CC=P1 | 2.7 |
| C/C=C1\C=NCC=P1 | 3.0 |
| C/C=C1\C=NC=CP1 | 3.7 |
| CC1C=CN=CC1=P | 4.6 |
| C/C=C1\C2N=CCP12 | 10.2 |
| C/C=C1\[C]N=CCP1 | 44.7 |

| isomer | energy |
|---|---|
| N=C1C=COCNC1 | 0.0 |
| NC1=C[C@H]2CN[C@@H]1O2 | 4.0 |
| N[C@]12C=CO[C@H]1NC2 | 10.7 |
| NC1(CC=O)C=NC1 | 14.0 |